Loss of methylamine, calculated (gas phase, electronic energies; products apart; closed-shell steps only; ±3 kJ/mol)

(reaction energy, barrier; kJ/mol)
CCOC(O)(CN)C(N)=O>>CCOC(=O)C(N)=O.CN  33  358
C=NCCSCN>>C=NCC=S.CN  104  239
NCC(CO)NN>>CN.N/N=C/CO  54  385
CN[C@](N)(O)[C@@H](C)Cl>>CC(Cl)C(=N)O.CN  51  207
CCC(C)(NC)C(C)=N>>C/C=C(\C)C(C)=N.CN  63  307
C=C(C)[C@H](CCl)[C@H](O)NC>>C=C(C)C(C=O)CCl.CN  66  164